Computed reactions and their energies (electronic energies, gas phase; products apart; machine-learned potential, ±0.7 kcal/mol)

Reactant: CCC(C)c1cc[nH]c1Cl
Product: CCC(C)C1=CCN=C1Cl
Reaction energy: 10 kcal/mol

Reactant: CCC(C)c1cc[nH]c1Cl
Product: C/C=C1\C=CNC1Cl.C=C
Reaction energy: 42 kcal/mol

Reactant: CCC(C)c1cc[nH]c1Cl
Product: C[C@@H]1CC[C@]2(Cl)NCC=C12
Reaction energy: 6 kcal/mol

Reactant: CCC(C)c1cc[nH]c1Cl
Product: C[C@@H]1C2=CCN[C@@]2(Cl)[C@H]1C
Reaction energy: 35 kcal/mol